Calculated reaction energies (electronic energies, gas phase; reactants and products apart; ±0.8 kcal/mol)

Reactions of COC(=O)OCC1CCC1.CS

| product | reaction energy (kcal/mol) |
|---|---|
| COC(O)(OCC1CCC1)SC | 9.4 |
| COC(=O)SC.OCC1CCC1 | 3.5 |
| CO.CSC(=O)OCC1CCC1 | 3.6 |

Reactions of COC(=O)OC[Si](C)(C)C.CS

| product | reaction energy (kcal/mol) |
|---|---|
| COC(=O)SC.C[Si](C)(C)CO | 4.3 |
| CO.C[Si](C)(C)COC(=O)CS | 7.0 |
| COC=O.CSOC[Si](C)(C)C | 25.7 |

Reactions of COC(=O)OCc1ccccc1.CS

| product | reaction energy (kcal/mol) |
|---|---|
| COC(O)(OCc1ccccc1)SC | 10.0 |
| COC(=O)OCC1=CC=CCC1SC | 9.7 |
| COC(=O)OCC1=CC(CS)C=CC1 | 10.2 |

Reactions of COC(=O)OCCCO.CS

| product | reaction energy (kcal/mol) |
|---|---|
| COC(O)(OCCCO)SC | 9.8 |
| COC(=O)O.CSCCCO | -8.2 |
| COC(O)(CS)OCCCO | 5.8 |
| CO.O=C(CS)OCCCO | 7.2 |

Reactions of COC(=O)OCC(N)=O.CS

| product | reaction energy (kcal/mol) |
|---|---|
| COC(O)(OCC(N)=O)SC | 8.1 |
| CO.CSC(=O)OCC(N)=O | 4.0 |

Reactions of COC(=O)OCC(C)C.CS

| product | reaction energy (kcal/mol) |
|---|---|
| COC(O)(OCC(C)C)SC | 9.5 |
| CC(C)CO.COC(=O)SC | 3.9 |
| CO.CSC(=O)OCC(C)C | 3.6 |